Loss of hydrogen bromide, calculated (gas phase, no zero-point energy; products apart; ±0.5 kcal/mol)

barrier, reaction energy in kcal/mol
BrC1CSCN1 | Br.C1=NCSC1 | 19 | 14
N[C@H]1C[C@@](Cl)(Br)N1 | Br.NC1C=C(Cl)N1 | 28 | 26
CCC[C@H](N)[C@](C)(F)Br | Br.C=C(F)C(N)CCC | 52 | 23
C[C@]1(Br)CCC[C@@H]1Cl | Br.CC1=C(Cl)CCC1 | 48 | 19
N=C(CO)/N=C\Br | Br.N=C1COC=N1 | 31 | -2
CCC[C@H](N)[C@](C)(F)Br | Br.CCC/C(N)=C(/C)F | 51 | 20